Calculated barriers (gas phase, no zero-point energy; relative to separate molecules; closed-shell steps only; machine-learned potential)

Reactions of CC1(C#CO)C=CN1
  C/C(C#CO)=C\C=N   Ea = 26 ± 1 kcal/mol  (ring opening)
  C/C(C#CO)=C/C=N   Ea = 29 ± 1 kcal/mol  (ring opening)
  CC(=C=C=O)/C=C\N   Ea = 35 ± 1 kcal/mol
  CC(=C=C=O)CC=N   Ea = 48 ± 1 kcal/mol
  C[C@@]12NC[C@@H]1C2=C=O   Ea = 54 ± 1 kcal/mol
  CC1(C=C=O)C=CN1   Ea = 62 ± 1 kcal/mol
Reactions of CCOC(O)S.COCC(C)O
  CC.CO[C@@H](OC=O)[C@@H](C)O.S   Ea = 85 ± 1 kcal/mol  (loss of hydrogen sulfide)
Reactions of N#C/C=C\C#CN
  NC1=C=CC=C=N1   Ea = 37 ± 1 kcal/mol  (ring closure (ring of 6))
  N#CCC=C=C=N   Ea = 72 ± 1 kcal/mol  ([1,5] hydrogen shift)
  N#CC=C=C=C=N.[H][H]   Ea = 95 ± 1 kcal/mol  (loss of hydrogen)
  N=C=C=CC#CN   Ea = 109 ± 1 kcal/mol
Reactions of CNC1CCSC1=S
  C=N.SC1=CCCS1   Ea = 52 ± 1 kcal/mol
  CN1[C@@H]2CCS[C@@]21S   Ea = 54 ± 1 kcal/mol
  CNC(C#[S+])CC[S-]   Ea = 81 ± 2 kcal/mol  (ring opening)
  CNC(C=S)CC=S   Ea = 82 ± 1 kcal/mol
Reactions of C=C(O)/N=C/P.ClC1CBN1
  O/C(CB1CC(Cl)N1)=N/CP   Ea = 15 ± 1 kcal/mol  (addition)
  C/C(O)=N\[C@@H](P)B1C[C@@H](Cl)N1   Ea = 27 ± 1 kcal/mol  (addition)
  C/C(O)=N\[C@@H](P)B1C[C@H](Cl)N1   Ea = 29 ± 1 kcal/mol  (addition)
  C=C(/N=C/P)OBNC(C)Cl   Ea = 30 ± 1 kcal/mol
  O/C(C[BH-]1CC=[NH+]1)=N\C(P)Cl   Ea = 36 ± 1 kcal/mol
  C/C(O)=N\[C@@H](P)[C@H]1BN[C@H]1Cl   Ea = 42 ± 1 kcal/mol  (addition)
  C/C(O)=N\[C@@H](P)[C@@H]1BN[C@@H]1Cl   Ea = 45 ± 1 kcal/mol  (addition)
  C/C(O)=N/[C@@H](P)B1C[C@H](Cl)N1   Ea = 48 ± 1 kcal/mol  (addition)
  C/C(O)=N/[C@@H](P)B1C[C@@H](Cl)N1   Ea = 50 ± 1 kcal/mol  (addition)
Reactions of CC1CCC(O)=C(S)O1
  CC(O)CCC(O)=C=S   Ea = 46 ± 1 kcal/mol
  C[C@@H]1CCC(=O)[C@H](S)O1   Ea = 67 ± 1 kcal/mol  ([1,3] hydrogen shift)
  C/C=C/CC(O)C(=O)S   Ea = 68 ± 1 kcal/mol
  C[C@@H]1CC[C@H](O)C(=S)O1   Ea = 78 ± 1 kcal/mol
  CCC(C)OC(S)=C=O   Ea = 99 ± 1 kcal/mol